Calculated reaction energies (electronic energies, gas phase; reactants and products apart; closed-shell steps only; machine-learned potential)

reaction, reaction energy (kJ/mol)
CC(=N)C1OOCCC1(C)C >> CC(=N)C(O)C(C)(C)CC=O  -227 ± 3
CC(=N)C1OOCCC1(C)C >> CC(=N)C(=O)C(C)(C)CCO  -231 ± 3
CC(=N)C1OOCCC1(C)C >> C=C(C)CCOO/C=C(/C)N  92 ± 3
CC(=N)C1OOCCC1(C)C >> C.CC1(C)CCOOC1C#N  26 ± 3
CC(=N)C1OOCCC1(C)C >> CC#N.CC1(C)CCOOC1  21 ± 3
NCC1(O)CS1 >> NCC(=O)CS  -26 ± 2
NCC1(O)CS1 >> NCC(O)C=S  20 ± 2
NCC1(O)CS1 >> N/C=C(\O)CS  -4 ± 2
NCC1(O)CS1 >> OC1(CS)CN1  58 ± 2
NCC1(O)CS1 >> CSC(=O)CN  -57 ± 2
NCC1(O)CS1 >> NCC(=S)CO  21 ± 2
C/C=C/[C@]1(C)CCNC[C@H]1O >> CC/C=C(\C)CCNCC=O  61 ± 3
C/C=C/[C@]1(C)CCNC[C@H]1O >> C/C=C/C(C)CCNCC=O  59 ± 3
C/C=C/[C@]1(C)CCNC[C@H]1O >> C[C@H]1C[C@]2(C)CCN1C[C@H]2O  -41 ± 3
C/C=C/[C@]1(C)CCNC[C@H]1O >> C=NCC(O)C(C)(C)/C=C/C  66 ± 3
CSC1=N[C@H](N)C(=O)[C@@H](C)C1 >> CSC(=N)CC(C)C(=O)C=N  55 ± 3
CSC1=N[C@H](N)C(=O)[C@@H](C)C1 >> CSC1=NC(N)=C(O)C(C)C1  6 ± 3
CSC1=N[C@H](N)C(=O)[C@@H](C)C1 >> CSC1=NC(N)C(O)=C(C)C1  11 ± 3
C[BH-](C)N(C)C#[NH+] >> CB(C)N(C)C=N  -191 ± 2
C[BH-](C)N(C)C#[NH+] >> CBN(C)C(C)=N  -155 ± 2
C[BH-](C)N(C)C#[NH+] >> C.CB(C)N=C=N  -139 ± 2
C=C(F)C12[CH-][S+]1O2.C[SiH2]C(N)=O >> C[SiH](C/C(F)=C1\CSO1)C(N)=O  -108 ± 4
C=C(F)C12[CH-][S+]1O2.C[SiH2]C(N)=O >> C/C(F)=C1/OS[C@H]1[Si@H](C)C(N)=O  -123 ± 4
C=C(F)C12[CH-][S+]1O2.C[SiH2]C(N)=O >> C[SiH](C/C(F)=C1/CSO1)C(N)=O  -110 ± 4
C=C(F)C12[CH-][S+]1O2.C[SiH2]C(N)=O >> C[SiH2]C(=N)OCC(F)C12[CH-][S+]1O2  -5 ± 4
C[C@H]1CNS[C@@](C)(N)N1C >> CNC(C)CNSC(C)=N  8 ± 3
NC(Cl)CCOCO >> Cl.N=CCCOCO  85 ± 2
NC(Cl)CCOCO >> C=O.NC(Cl)CCO  74 ± 2
NC(Cl)CCOCO >> NC(CCl)COCO  18 ± 2
NC(Cl)CCOCO >> Cl.N/C=C/COCO  88 ± 2
C=C(C)C(=C)F.CC1=CN(C=O)S1 >> CC1=CN(C2CC(F)=C(C)CO2)S1  -35 ± 4
C=C(C)C(=C)F.CC1=CN(C=O)S1 >> C=C1SN(C=O)C1C(C)(C)C(=C)F  -85 ± 4
C=C(C)C(=C)F.CC1=CN(C=O)S1 >> CC1=CN(C2CC(C)=C(F)CO2)S1  -33 ± 4
C=C(C)C(=C)F.CC1=CN(C=O)S1 >> C=C(F)C(=C)CC(O)N1C=C(C)S1  1 ± 4
CCC1(C(=N)O)C=C1F >> CCC1(C(N)=O)C=C1F  -51 ± 3
CCC1(C(=N)O)C=C1F >> CCC1(C#N)C=C1F.O  42 ± 3
CCC1(C(=N)O)C=C1F >> CCC1C=C1F.N=C=O  28 ± 3
CC1=CC=CC1(C)C >> CC1=C(C)C(C)C=C1  -4 ± 1
CC1=CC=CC1(C)C >> C[C@]12CC=C[C@@]1(C)C2  44 ± 1
CC1=CC=CC1(C)C >> C[C@H]1C=C[C@@H]2C[C@]12C  50 ± 1
CC1=CC=CC1(C)C >> C=C1C=CCC1(C)C  5 ± 1
C=C[C@](N)(Br)[C@@](F)(Br)CC >> Br.C=CC(=N)C(F)(Br)CC  64 ± 3
C=C[C@](N)(Br)[C@@](F)(Br)CC >> Br.C=CC(N)(Br)/C(F)=C/C  84 ± 3
C=C[C@](N)(Br)[C@@](F)(Br)CC >> CC[C@](F)(Br)C(=N)[C@@H](C)Br  -22 ± 3
C=C[C@](N)(Br)[C@@](F)(Br)CC >> C=CC(N)(Br)/C(Br)=C\C.F  75 ± 3
C=C[C@](N)(Br)[C@@](F)(Br)CC >> Br.C=C=C(N)C(F)(Br)CC  133 ± 3
C=C[C@](N)(Br)[C@@](F)(Br)CC >> C[C@H]1CC[C@](N)(Br)[C@@]1(F)Br  -74 ± 3